Isomers, calculated energies in kcal/mol (electronic energies, gas phase; best shapes found; machine-learned potential)

CCC(Cl)(Br)C(=O)Cl < CCC(Cl)(Cl)C(=O)Br < CCO/C(Cl)=C(/Cl)Br
0.0, 1.0 ± 0.6, 28.3 ± 0.6

N=C1C(=O)CC=C1S < O=C1CCC(=S)C=N1 < N=C1C(=O)CCC1=S < [NH2+]=C1C(=O)CC=C1[S-] < N=C1C(=S)CC1C=O < N=C=C(S)CC=C=O < N#CC(=S)CC[C]O
0.0, 2.7 ± 0.6, 7.7 ± 0.6, 10.2 ± 2.1, 28.0 ± 0.6, 37.4 ± 0.6, 63.7 ± 0.6

C=C1S[C@@H]2CCC[C@@]1(Br)N2 < CC(=S)C1=NC(Br)CCC1 < CC(=S)C1(Br)CCCC=N1 < C[C@@H]1SN2C=CCC[C@@]12Br
0.0, 6.6 ± 0.7, 11.2 ± 0.7, 23.9 ± 0.7

CC1NC(=O)NCO1 < C/C=N/C(=O)NCO < C=NC(=O)NC(C)O < CC1NC(O)=NCO1 < CC1N=C(O)NCO1 < CC(N=C=O)OCN < C=COCNC(=N)O
0.0, 7.9 ± 0.6, 10.0 ± 0.6, 10.6 ± 0.6, 11.1 ± 0.6, 17.1 ± 0.6, 31.2 ± 0.6